Lowest calculated barriers found (gas phase, no zero-point energy; products apart; ±0.6 kcal/mol)

Reactant: CC(F)=C=C1CC(C)O1
Product: CC#CC1=CC(C)O1.F
Barrier: 52.2 kcal/mol
Reaction energy: +15.2 kcal/mol

Reactant: CC(F)=C=C1CC(C)O1
Product: C=C=C=C1CC(C)O1.F
Barrier: 61.9 kcal/mol
Reaction energy: +19.8 kcal/mol

Reactant: CC(F)=C=C1CC(C)O1
Product: C=C(F)C#CCC(C)O
Barrier: 63.8 kcal/mol
Reaction energy: -7.1 kcal/mol

Reactant: CC(F)=C=C1CC(C)O1
Product: C=C(F)C#COC(C)C
Barrier: 77.8 kcal/mol
Reaction energy: +7.9 kcal/mol